Easiest reactions found, calculated (electronic energies, gas phase; relative to separate molecules; products apart, ions in contact; closed-shell steps only)

reactant: C[C@@H]1C2=C([C@@H]2F)[C@]1(C)S
product: C/C=C1\C(=C(\C)S)C1F
barrier: 100 ± 3 kJ/mol
reaction energy: -190 ± 3 kJ/mol

reactant: C[C@@H]1C2=C([C@@H]2F)[C@]1(C)S
product: CCC1=C(C(C)=S)C1F
barrier: 261 ± 3 kJ/mol
reaction energy: -216 ± 3 kJ/mol

reactant: CC[C@@](CO)(CCl)[C@@H](C)CCl
product: C=C(C)C(CC)(CO)CCl.Cl
barrier: 239 ± 3 kJ/mol
reaction energy: 63 ± 3 kJ/mol

reactant: CC[C@@](CO)(CCl)[C@@H](C)CCl
product: CC[C@@](CO)(CCl)C[C@@H](C)Cl
barrier: 311 ± 3 kJ/mol
reaction energy: -14 ± 3 kJ/mol

reactant: Br.OB(O)CCl
product: O[B-]([OH2+])(Br)CCl
barrier: 98 ± 2 kJ/mol
reaction energy: 34 ± 2 kJ/mol

reactant: Br.OB(O)CCl
product: Cl.OB(O)CBr
barrier: 291 ± 2 kJ/mol
reaction energy: -11 ± 2 kJ/mol

reactant: Br.OB(O)CCl
product: CCl.OB(O)Br
barrier: 299 ± 2 kJ/mol
reaction energy: -61 ± 2 kJ/mol

reactant: C=NP(CC)C(F)(Br)OCC
product: C=NC(F)(OCC)P(Br)CC
barrier: 151 ± 3 kJ/mol
reaction energy: -57 ± 3 kJ/mol

reactant: C=NP(CC)C(F)(Br)OCC
product: C=C.C=NP(CC)C(O)(F)Br
barrier: 287 ± 3 kJ/mol
reaction energy: 74 ± 3 kJ/mol

reactant: C=P.Nc1ccc(CCl)cc1
product: N[C@]12C=C[C@](CCl)(C=C1)PC2
barrier: 76 ± 3 kJ/mol
reaction energy: -15 ± 3 kJ/mol

reactant: C=P.Nc1ccc(CCl)cc1
product: CPC1C=C(N)C=C/C1=C/Cl
barrier: 113 ± 3 kJ/mol
reaction energy: -8 ± 3 kJ/mol

reactant: C=P.Nc1ccc(CCl)cc1
product: CPC1C=C(N)C=C/C1=C\Cl
barrier: 123 ± 3 kJ/mol
reaction energy: -4 ± 3 kJ/mol

reactant: O=C1OCN=C1Cl
product: [O-]c1oc[nH+]c1Cl
barrier: 262 ± 2 kJ/mol
reaction energy: 93 ± 2 kJ/mol

reactant: O=C1OCN=C1Cl
product: O=C/N=C(/Cl)C=O
barrier: 391 ± 2 kJ/mol
reaction energy: 90 ± 2 kJ/mol

reactant: O=C1OCN=C1Cl
product: C=[O+]C(=O)C#N.[Cl-]
barrier: 429 ± 9 kJ/mol
reaction energy: 408 ± 9 kJ/mol